[1,5] hydrogen shift, calculated (gas phase, electronic energies; closed-shell steps only; from a machine-learned potential)

barrier, reaction energy in kcal/mol
N#CC1=NC(O)C=N1 → N#CC1=NCC(O)=N1: 19.7 ± 0.6, -17.4 ± 0.6
C=c1cnn(C#CCl)/c1=C/C → C=Cc1c(C)cnn1C#CCl: 28.7 ± 0.8, -18.1 ± 0.8
C=C=C1CCCC/C1=C/C → C=CC1=C(C=C)CCCC1: 30.1 ± 0.5, -14.2 ± 0.4
CCC1=C(C)C(PO)C=C1 → CCC1=CCC(PO)=C1C: 31.5 ± 0.7, 0.1 ± 0.7
N#CC1=NC(O)C=N1 → N#Cc1ncc(O)[nH]1: 32.8 ± 0.6, -22.2 ± 0.6
C=N/C=C(/C)CC([SiH3])S → C/N=C\C(C)=C/C([SiH3])S: 44.7 ± 0.6, 3.2 ± 0.6
CO/N=C1C(C)=C\1NN → CONC1=C(C)C/1=N\N: 48.0 ± 0.9, 6.4 ± 0.6
CCO/C(C#N)=C1\N=CCO1 → CCOC(C#N)c1ncco1: 71.3 ± 0.8, -14.2 ± 0.8
N=C(F)C1(N=O)CN=NC1=S → N=C(F)C1(N=O)C=NN=C1S: 74.5 ± 0.9, -3.0 ± 0.8
O/C(=N\Br)C1=CNC1 → O/C(NBr)=C1\C=NC1: 81.0 ± 0.6, 13.1 ± 0.6